Easiest reactions found, calculated (gas phase, no zero-point energy; reactants and products apart; closed-shell steps only)

reaction, reaction energy, barrier (kJ/mol)
BOCNO.O=C=C=C(O)Br>>O=C=C=C=O.O[NH2+]CO[BH2-]Br  -94 ± 3  -14 ± 3
BOCNO.O=C=C=C(O)Br>>O=C=C(BOCNO)C(O)Br  -195 ± 3  71 ± 3
BOCNO.O=C=C=C(O)Br>>O=C=CC(=[OH+])[BH-](Br)OCNO  -206 ± 3  134 ± 3
BOCNO.O=C=C=C(O)Br>>BOCNOC(=O)/C=C(/O)Br  -172 ± 3  139 ± 3
BOCNO.O=C=C=C(O)Br>>BOCNOC(O)=C=C(O)Br  -3 ± 3  195 ± 3
BOCNO.O=C=C=C(O)Br>>ONCOBOC#CC(O)Br  -135 ± 3  207 ± 3
C=C(/C=C/F)/C=N/C>>CN1C=C(/C=C/F)C1  76 ± 2  203 ± 2
C=C(/C=C/F)/C=N/C>>C=N/C=C(C)/C=C/F  -10 ± 2  308 ± 2
C=C(/C=C/F)/C=N/C>>C#CC(=C)/C=N/C.F  114 ± 2  326 ± 2
NCC(=S)Cl.NCSNN>>NCSNNSC(Cl)CN  -34 ± 3  190 ± 3
C=C(CS)NN.O=C1NC12CC2>>N/N=C(/CS)CC1(O)NC12CC2  -143 ± 4  93 ± 4
C/C=C(/ON)OC#CCC>>C=C/C(ON)=[O+]\[C-]=C\CC  141 ± 9  197 ± 3
C/C=C(/ON)OC#CCC>>C#CCC.C=CC(=O)ON  -87 ± 3  224 ± 3
CC(=S)N(C)CCN>>CN1CCNC1(C)S  20 ± 2  154 ± 2
CC(=S)N(C)CCN>>C/N=C(\C)SCCN  24 ± 2  272 ± 2
CC(=S)N(C)CCN>>C=CN(C)C(C)=S.N  51 ± 2  292 ± 2